Ring opening, calculated reaction energy (gas phase, no zero-point energy; from a machine-learned potential)

reaction energy in kJ/mol
- S=C=NC1=CC(=S)S1 → S=C=CC(=S)N=C=S: -9 ± 2
- CCC#C[C@@H]1C=C[C@H]1C → C/C=C/C=C/C#CCC: -65 ± 2
- CCBC1=C(N)CC1Cl → C=C(N)/C(BCC)=C/Cl: +27 ± 3
- CC1=C(C)C(Cl)=NC(=O)C1 → C=C(C)/C(C)=C(/Cl)N=C=O: +59 ± 3
- O=C[C@@H]1NC(=O)[C@@H]1Br → O=C/C=[NH+]\C([O-])=C\Br: +165 ± 9
- CCC#C[C@@H]1C=C[C@H]1C → C/C=C\C=C/C#CCC: -62 ± 2